Lowest calculated barriers found (electronic energies, gas phase; reactants and products apart; closed-shell steps only; from a machine-learned potential)

Start: CC12ON1CS2.ClC1C=C1
* CC(=O)SC/N=C\C=C/Cl, barrier 37.9 ± 2.1 kcal/mol, energy change -109.3 ± 0.7 kcal/mol
Start: C[C@@H](C#CN)[C@H](O)CBr
* CC=C=CN.O=CCBr, barrier 46.2 ± 0.6 kcal/mol, energy change +17.3 ± 0.7 kcal/mol
* Br.CC(C#CN)CC=O, barrier 59.6 ± 0.7 kcal/mol, energy change +13.1 ± 0.6 kcal/mol
* CC=C=CN.O/C=C\Br, barrier 62.0 ± 0.6 kcal/mol, energy change +22.2 ± 0.6 kcal/mol
* CC=C=CN.O/C=C/Br, barrier 62.6 ± 0.6 kcal/mol, energy change +26.7 ± 0.6 kcal/mol
* Br.C=C(O)C(C)C#CN, barrier 62.7 ± 0.7 kcal/mol, energy change +17.9 ± 0.6 kcal/mol
* C/C=C\[C]N.O=CCBr, barrier 64.8 ± 0.6 kcal/mol, energy change +32.5 ± 0.6 kcal/mol
* C[C@@H](C=C=N)[C@H](O)CBr, barrier 74.5 ± 0.6 kcal/mol, energy change -11.6 ± 0.6 kcal/mol
Start: C=CC(=S)C(=O)O
* [OH+]=C1OCC=C1[S-], barrier 30.6 ± 0.5 kcal/mol, energy change +9.9 ± 0.5 kcal/mol
* O=C(O)C1=CCS1, barrier 31.3 ± 0.5 kcal/mol, energy change +1.6 ± 0.5 kcal/mol
* C=C[C]S.O=C=O, barrier 41.6 ± 0.5 kcal/mol, energy change +39.5 ± 0.5 kcal/mol
* C=C=C(S)C(=O)O, barrier 52.7 ± 0.6 kcal/mol, energy change +13.1 ± 0.5 kcal/mol
* CC=C=S.O=C=O, barrier 57.4 ± 0.5 kcal/mol, energy change -4.3 ± 0.5 kcal/mol
Start: N/C=C1/CC[Si@@](N)(C=O)[C@@H]1O
* C=O.N/C=C(\C=O)CC[Si-]=[NH2+], barrier 64.4 ± 0.8 kcal/mol, energy change +37.8 ± 0.8 kcal/mol
* N=C[C@@H]1CC[Si@@](N)(C=O)[C@@H]1O, barrier 73.4 ± 0.8 kcal/mol, energy change -1.8 ± 0.8 kcal/mol
* N=[Si](C=O)CC/C(=C/N)CO, barrier 85.8 ± 0.8 kcal/mol, energy change +41.0 ± 0.8 kcal/mol
Start: CC=C=C(C)C(C)(F)NN
* C/C=C/C(C)=C(\C)F.N=N, barrier 55.5 ± 0.7 kcal/mol, energy change +8.5 ± 0.7 kcal/mol
* C.CC=C=C(C)/C(F)=N\N, barrier 91.3 ± 2.1 kcal/mol, energy change +13.1 ± 0.7 kcal/mol
Start: NN[C@@](O)(CCl)[C@H]1C=N1
* NN.O=C(CCl)C1C=N1, barrier 38.4 ± 0.6 kcal/mol, energy change +13.8 ± 0.6 kcal/mol
* [C-]#[N+]CC(O)(CCl)NN, barrier 50.1 ± 0.6 kcal/mol, energy change -20.9 ± 0.6 kcal/mol
* C1=CN1.NNC(=O)CCl, barrier 54.7 ± 0.7 kcal/mol, energy change +34.3 ± 0.6 kcal/mol
Start: C/C=C1\NCC(C)S1
* C=CCNC(=S)CC, barrier 55.9 ± 0.6 kcal/mol, energy change +3.1 ± 0.6 kcal/mol
* CC=C=NCC(C)S, barrier 68.7 ± 0.6 kcal/mol, energy change +23.3 ± 0.6 kcal/mol
* C/C=C1\[NH2+]C[C-](C)S1, barrier 77.9 ± 0.6 kcal/mol, energy change +73.7 ± 0.6 kcal/mol
* C=N/C(=C\C)SCC, barrier 102.8 ± 0.6 kcal/mol, energy change +17.1 ± 0.6 kcal/mol
Start: CO/C(C)=C(\CO)C(Cl)C#N
* CC(=O)[C@@](C)(CO)[C@@H](Cl)C#N, barrier 72.5 ± 0.8 kcal/mol, energy change -24.6 ± 0.8 kcal/mol
* CO/C(C)=C1/[C@H](Cl)[C]N[C@@H]1O, barrier 82.8 ± 2.1 kcal/mol, energy change +26.8 ± 0.8 kcal/mol
* C=O.CO/C(C)=C/C(Cl)C#N, barrier 96.0 ± 0.8 kcal/mol, energy change +15.9 ± 0.8 kcal/mol